Computed barriers and reaction energies (electronic energies, gas phase; relative to separate molecules; products apart, ions in contact; closed-shell steps only)

CCC[C:1](=O)[F:2].C[SiH2:5][O:4]C#[CH:3]>>CCC[C:1](=O)[CH:3]=C=[O:4].C[SiH2:5][F:2]
broken C1–F2, O4–Si5; formed C1–C3, F2–Si5
activation energy 32.2 ± 0.8 kcal/mol; ΔE -42.8 ± 0.8 kcal/mol


C[SiH2]C1=C[CH2:1][CH2:2]1>>C[SiH2]C(C=[CH2:1])=[CH2:2]
broken C1–C2
activation energy 35.8 ± 0.5 kcal/mol; ΔE -9.2 ± 0.4 kcal/mol

C[SiH2][C:1]1=[CH:2][CH2:3][CH2:4]1>>C[SiH2][C:1]#[CH:2].[CH2:3]=[CH2:4]
broken C1–C4, C2–C3
activation energy 67.4 ± 2.1 kcal/mol; ΔE 24.7 ± 0.4 kcal/mol

C[SiH2:1][C:2]1=[CH:3]C[CH2:4]1>>C[SiH2:1][CH:3]1C[CH:4]=[CH:2]1
broken Si1–C2, C4–H5; formed Si1–C3, C2–H5
activation energy 79.5 ± 0.4 kcal/mol; ΔE 2.4 ± 0.4 kcal/mol

C1=C([SiH2:2][CH3:1])C[CH2:3]1>>C1=[CH:3]CC1=[SiH2:2].[CH4:1]
broken C1–Si2, C3–H4; formed C1–H4
activation energy 95.0 ± 0.4 kcal/mol; ΔE 48.8 ± 0.4 kcal/mol


C/C(c1ccc(Cl)c[cH:2]1)=[C:1](\[O-])[OH:3]>>CC(c1ccc(Cl)c[c-:2]1)=[C:1]=O.[OH2:3]
broken C1–O3, C2–H4; formed H4–O3
activation energy 58.1 ± 0.8 kcal/mol; ΔE 52.6 ± 0.8 kcal/mol


CS[C:1]1(N=[S:2])C[C:3]1=C=C(C)Cl>>CS[C:1]1=N[S:2][C:3](=C=C(C)Cl)C1
broken C1–C3; formed S2–C3
activation energy 6.2 ± 2.1 kcal/mol; ΔE -61.7 ± 2.1 kcal/mol

CS[C:1]1(N=[S:2])C(=[C:4]=C(C)Cl)[CH2:3]1>>CS[c:1]1n[s:2]/[c:4](=C(/C)Cl)c1=[CH2:3]
broken C1–C3; formed S2–C4
activation energy 11.9 ± 2.1 kcal/mol; ΔE -79.2 ± 2.1 kcal/mol

CS[C:1]1(N=[S:2])C(=C=C(C)Cl)[CH2:3]1>>CS[C:1]1=N[S:2][CH2:3]C1=C=C(C)Cl
broken C1–C3; formed S2–C3
activation energy 16.1 ± 2.1 kcal/mol; ΔE -61.6 ± 2.1 kcal/mol